Lowest calculated barriers found (electronic energies, gas phase; machine-learned potential, ±0.02 eV)

Reactions of C=C1N/C1=C\C=S

| product | barrier (eV) | reaction energy (eV) | kind |
|---|---|---|---|
| C=C1N=C1/C=C\S | 0.44 | -0.21 | [1,5] hydrogen shift |
| C=C=C1C=CSN1 | 1.30 | -0.76 | [1,5] shift of a group |
| C1=CC2=C(CS1)N2 | 1.88 | 0.75 | ring closure (ring of 6) |